Easiest reactions found, calculated (gas phase, electronic energies; products apart; closed-shell steps only; machine-learned potential)

product, barrier, reaction energy (kJ/mol)

CCCC(C)(CCl)OCN
C=N.CCCC(C)(O)CCl	235 ± 3	65 ± 3
C=C(CCl)CCC.NCO	281 ± 3	74 ± 3
CC/C=C(\C)CCl.NCO	297 ± 3	68 ± 3
C=C(CCl)OCN.CCC	362 ± 9	88 ± 3

O=C=C(Cl)C1(Br)OS1
O=c1soc(Br)c1Cl	62 ± 2	-181 ± 2  ([1,3] shift of a group)
O=C(Br)/C(Cl)=C1/OS1	94 ± 2	-49 ± 2  ([1,3] shift of a group)
O=C1S[C@]2(Br)O[C@]12Cl	105 ± 9	-82 ± 2
O=c1osc(Br)c1Cl	123 ± 3	-210 ± 2  ([1,3] shift of a group)
O=C1O[C@]2(Br)S[C@]12Cl	142 ± 9	-109 ± 2
O=C=C(Cl)C(=O)SBr	148 ± 9	-188 ± 2

BrC1OC1=C1CC1
O=C1C(Br)C12CC2	107 ± 9	-70 ± 2  ([1,3] shift of a group)

CC1=CC(O)CCNO1
CC(=O)CC(O)CC=N	130 ± 3	-171 ± 3
CC(=O)[C@H]1NCC[C@@H]1O	144 ± 9	-181 ± 3  ([1,3] shift of a group)
CC(=O)[C@H]1NCC[C@H]1O	159 ± 9	-179 ± 3  ([1,3] shift of a group)
C=C(C)ONCCC=O	320 ± 3	37 ± 3
C=C=CC(O)CCNO	345 ± 3	120 ± 3
C[C@H]1ONCC[C@@H]2O[C@H]12	352 ± 3	63 ± 3